Computed reactions, easiest found (gas phase, electronic energies; reactants and products apart; ±0.5 kcal/mol)

reaction, reaction energy, barrier (kcal/mol)
C/C(O)=C\C(F)=S -> CC1(O)C=C(F)S1 | 15.6 | 30.1
C/C(O)=C\C(F)=S -> C=C(O)/C=C(/F)S | 14.3 | 30.8
C/C(O)=C\C(F)=S -> CC(=O)CC(F)=S | -2.9 | 52.3
C/C(O)=C\C(F)=S -> C=C(O)C=C=S.F | 25.1 | 52.9
C/C(O)=C\C(F)=S -> CC(=O)C=C=S.F | 11.2 | 64.5
COC1=C(N)OO1.[C-]#[N+]C(=O)C=N -> COC1=C(N[C]/N=C(\O)C=N)OO1 | 0.4 | 39.8